Substitution at oxygen: 6 computed examples (gas phase, no zero-point energy; reactants and products apart; closed-shell steps only; from a machine-learned potential, ±0.03 eV)

(barrier, reaction energy; eV)
C=[O+][O-].CP(C)CC#N | C=O.CP(C)(=O)CC#N | 0.06 | -5.41
C#[N+][O-].CP(C)CC#N | C#N.CP(C)(=O)CC#N | 1.65 | -3.62
C#[N+][O-].N#CCCO | C#N.N#CCC[OH+][O-] | 2.75 | 2.33
C#[N+][O-].CS(=O)CC#N | C#N.CS(=O)(=O)CC#N | 1.76 | -2.67
C=[N+](C)[O-].COCCC#N | C=NC.C[O+]([O-])CCC#N | 3.16 | 2.83
C#[N+][O-].N#CCF | C#N.[O-][N+]#CCF | 2.87 | 0.03